Easiest computed reactions found for O=C1C=CC(=O)C(C2CC2)=C1, by partner (gas phase, no zero-point energy; relative to separate molecules; from a machine-learned potential)

| partner | products | barrier (kcal/mol) | reaction energy (kcal/mol) |
|---|---|---|---|
| hydrogen sulfide | O=C1C=CC(O)(S)C=C1C1CC1 | 31.8 ± 2.2 | -3.5 ± 0.8 |
| 1,3-butadiene | C=C=CC[C@@H]1C(=O)C=CC(=O)[C@H]1C1CC1 | 38.3 ± 0.6 | -2.7 ± 0.6 |
| cyclopentadiene | O=C1C(C2CC2)=CC(=O)[C@H]2[C@@H]1[C@@H]1C=C[C@H]2C1 | 12.9 ± 0.7 | -24.3 ± 0.7 |
| methanol | COC1(O)C=CC(=O)C(C2CC2)=C1 | 36.6 ± 0.6 | -3.9 ± 0.5 |
| hydrogen fluoride | O=C1C=CC(O)(F)C=C1C1CC1 | 36.2 ± 0.8 | -1.5 ± 0.8 |
| formonitrile oxide | O=C1C=CC(=O)[C@@]2(C3CC3)ON=C[C@@H]12 | 9.4 ± 1.0 | -35.6 ± 1.0 |
| silane | O=C1C=CC(O[SiH3])C=C1C1CC1 | 40.0 ± 0.8 | -33.6 ± 0.8 |